Easiest reactions found, calculated (electronic energies, gas phase; relative to separate molecules; products apart, ions in contact; closed-shell steps only; machine-learned potential)

reaction, reaction energy, barrier (kcal/mol)
C[C@H]1C[C@H]1[C@H](F)S>>C[C@H]1C[C@H]1C=S.F,9.1 ± 0.5,44.7 ± 0.5
C[C@H]1C[C@H]1[C@H](F)S>>CC1C/C1=C/S.F,21.6 ± 0.5,64.1 ± 0.5
C[C@H]1C[C@H]1[C@H](F)S>>C=C(CC)C(F)S,-6.0 ± 0.5,67.8 ± 2.1
C[C@H]1C[C@H]1[C@H](F)S>>CC(/C=C/S)CF,-5.7 ± 0.5,73.1 ± 0.5
C[C@H]1C[C@H]1[C@H](F)S>>CC1C/C1=C\F.S,32.0 ± 0.5,76.8 ± 2.1
C=NOC1=CC(C)OC1>>C=C/C=C(\CO)ON=C,7.8 ± 0.6,66.7 ± 0.6
C=NOC1=CC(C)OC1>>C=NOC(=C)CC(C)=O,-7.4 ± 0.6,66.8 ± 2.1
CC[C@H]1C=N/C(=C\F)[C@H](C)O1>>CCC1=CN=C(CF)C(C)O1,-9.5 ± 0.8,62.2 ± 0.8
CC[C@H]1C=N/C(=C\F)[C@H](C)O1>>CC/C=C/N=C=CF.CC=O,41.7 ± 0.8,66.5 ± 0.8
CC[C@H]1C=N/C(=C\F)[C@H](C)O1>>CC[C@@H]1O[C@@H](C)C2=N[C@H]1[C@H]2F,49.2 ± 0.8,71.3 ± 0.8
CC[C@H]1C=N/C(=C\F)[C@H](C)O1>>C=CC(=C/F)/N=C\C(O)CC,12.6 ± 0.8,71.5 ± 0.8
CC[C@H]1C=N/C(=C\F)[C@H](C)O1>>CC/C=C/N=C1\[C@H](C)O[C@H]1F,12.1 ± 0.8,78.6 ± 2.1
BC(F)(S)C=C>>BC/C=C(/F)S,-3.4 ± 0.4,2.6 ± 0.4
BC(F)(S)C=C>>CC1[BH-]2[SH+]C21F,9.2 ± 0.5,20.3 ± 0.4
BC(F)(S)C=C>>BC(S)=C=C.F,14.1 ± 0.4,64.0 ± 0.4
C1OCN2OC12.COC(=O)SN>>COC([O-])=S1(=[NH2+])OC2COCN21,-7.3 ± 0.8,38.8 ± 2.2
C1OCN2OC12.COC(=O)SN>>COC(=O)OC1COCN1SN,-58.5 ± 0.8,42.7 ± 2.2
CS(=O)(=O)OCCC(N)=O>>C=CC(N)=O.CS(=O)(=O)O,17.9 ± 0.7,40.8 ± 0.7
CS(=O)(=O)OCCC(N)=O>>CS(=O)(=O)OCCC(=N)O,14.1 ± 0.7,49.0 ± 0.7
CS(=O)(=O)OCCC(N)=O>>CS(=O)(=O)OC/C=C(/N)O,19.3 ± 0.7,67.4 ± 0.7
CS(=O)(=O)OCCC(N)=O>>C=S(=O)(O)OCCC(N)=O,44.7 ± 0.7,69.4 ± 0.7
CS(=O)(=O)OCCC(N)=O>>CCOS(C)(=O)=O.N=C=O,17.2 ± 0.7,88.3 ± 0.7
C#CC(=S)C=S.C=CCN=C>>C=NCC1CC=C=C(C=S)S1,-29.9 ± 0.8,15.5 ± 0.8
C#CC(=S)C=S.C=CCN=C>>C#CC(S)(C=S)C/C=C/N=C,-23.8 ± 0.8,17.8 ± 0.8
C1NCSCN1.C=C/N=C1\CN1>>C/C=N/C1(N2CNCSC2)CN1,-31.0 ± 0.8,34.7 ± 0.8
C1NCSCN1.C=C/N=C1\CN1>>C1=[NH+]CSCN1.C=C[N-]C1CN1,51.0 ± 2.2,55.6 ± 2.2
C1NCSCN1.C=C/N=C1\CN1>>C(/CN1CNCSC1)=N\C1CN1,-22.4 ± 0.8,59.4 ± 0.9
C=C=C(C#CO)ON>>CC1=C(ON)C1=C=O,-1.3 ± 0.6,38.7 ± 0.6
C=C=C(C#CO)ON>>CC#CC#CO.N=O,15.6 ± 0.6,43.0 ± 0.7
C=C=C(C#CO)ON>>C=C=C=C=CO.N=O,17.4 ± 0.6,48.1 ± 0.6
C=C=C(C#CO)ON>>C#CC(=C=CO)ON,-8.9 ± 0.6,49.5 ± 0.6
C=C=C(C#CO)ON>>C=C=C(C=C=O)ON,-32.3 ± 0.6,59.2 ± 0.6
C=C[C@]1(P)C[C@@](C)(F)OC1=O>>C=C[C@]12C[C@@](C)(F)O[C@@]1(O)P2,26.0 ± 0.8,52.4 ± 0.8
C=C[C@]1(P)C[C@@](C)(F)OC1=O>>C=CC1(P)CC(=C)OC1=O.F,23.7 ± 0.8,55.7 ± 0.8
C=C[C@]1(P)C[C@@](C)(F)OC1=O>>C[C@H]1P[C@]12C[C@@](C)(F)OC2=O,-6.8 ± 0.8,55.8 ± 0.8
C=C[C@]1(P)C[C@@](C)(F)OC1=O>>C[C@@H]1P[C@]12C[C@@](C)(F)OC2=O,-8.2 ± 0.8,56.0 ± 0.8
C=C[C@]1(P)C[C@@](C)(F)OC1=O>>C=CC1(P)C=C(C)OC1=O.F,19.2 ± 0.8,60.8 ± 0.8
C=C[C@]1(P)C[C@@](C)(F)OC1=O>>C=C[C@@]1(C[C@](C)(O)F)PC1=O,37.0 ± 0.8,64.9 ± 0.8
C=C[C@]1(P)C[C@@](C)(F)OC1=O>>C=CC(P)(CC(=C)F)C(=O)O,21.3 ± 0.8,75.3 ± 0.8
C=C[C@]1(P)C[C@@](C)(F)OC1=O>>C=C[C@@]1(C=O)C[C@@](C)(F)OP1,3.9 ± 0.8,90.4 ± 0.8
CC1=NC(C)(C)C(N)C1>>CC1=NC(C)(C)C=C1.N,12.3 ± 0.6,59.2 ± 0.6
CC1=NC(C)(C)C(N)C1>>C=C(C)[N-]C(C)(C)C=[NH2+],65.5 ± 0.6,69.8 ± 0.6
CC1=NC(C)(C)C(N)C1>>C.CC1=CC(N)C(C)=N1,20.2 ± 0.6,78.0 ± 0.6
CC1=NC(C)(C)C(N)C1>>C.C=C1N=C(C)CC1N,20.1 ± 0.6,82.8 ± 2.1
CC1=NC(C)(C)C(N)C1>>C/C(CC=N)=N/C(C)C,19.6 ± 0.6,97.5 ± 0.7
CC1=NC(C)(C)C(N)C1>>CC(C)=NC(C)(C)C=N,19.5 ± 0.6,98.2 ± 0.6
ClONC1=CONS1>>N=[S+]/C(=C\[O-])NOCl,-25.5 ± 0.6,12.5 ± 0.6
ClONC1=CONS1>>N=C1SNOC1OCl,-47.4 ± 0.6,19.2 ± 0.6